Ring closure (ring of 4), calculated (electronic energies, gas phase; closed-shell steps only; machine-learned potential, ±0.6 kcal/mol)

barrier, reaction energy in kcal/mol
NC(=O)C1=CB1>>NC1=C2BC2O1  70.7  +67.4
C=CC(=C)C(C)C(=C)N>>C=C(N)C(C)C1=CCC1  47.0  +8.5
C/C=c1\nncc\c1=C/O>>C[C@@H]1C2=NN=C[C@H]1/C2=C\O  68.9  +67.3
N=C=C(C=N)N=N>>N=NC1=CNC1=N  25.0  +9.7
CC/C=N/N=C(\C)OC>>CC[C@@H]1N=N[C@@]1(C)OC  48.3  +22.2
C=C(C)/C=N/CSC>>CSCN1C=C(C)C1  54.5  +21.2